Ring opening: 6 computed examples (gas phase, electronic energies)

barrier, reaction energy in kcal/mol
- Cl[C@H]1N[C@]2(CO2)O1 → [O-]CC1=[NH+]C(Cl)O1: 38.0 ± 0.5, 35.6 ± 0.5
- CC[C@H](C)[C@@]1(CF)C=CC#[PH]1 → CCC(C)/C(=C\C=C=P)CF: 10.3 ± 2.1, -30.8 ± 2.2
- SN1CCNNS1 → N=[NH+]CCN([S-])S: 35.8 ± 2.1, 30.9 ± 2.1
- ClC1=C(Br)C(Cl)O1 → O=C(Cl)/C(Br)=C/Cl: 18.6 ± 0.5, -33.9 ± 0.5
- O=C1N=CC1(O)CCl → C#[N+]/C([O-])=C(\O)CCl: 53.6 ± 2.1, 44.8 ± 2.1
- C[C@H]1NC=C[C@@]12CN2 → C=[NH+][C-]1C=CNC1C: 43.1 ± 0.6, 16.5 ± 0.6